Isomers by computed energy, kcal/mol (gas phase, electronic energies; best shapes found)

CC(=O)[C@H](N)[C@H](O)F < C/C(O)=C(\N)C(O)F < C[C@]1(O)N[C@@H]1[C@H](O)F
0.0, 13.0 ± 0.6, 25.9 ± 0.6

C#CC(OC)/C(C)=N\C=O < COC1=C=COCN=C1C < C=NC1(C)C(C=O)=C1OC
0.0, 8.2 ± 0.7, 18.9 ± 0.7

COCC1(O)NCCC=C1N < COCC(=O)/C(N)=C\CCN < CO/C=C(O)/C(N)=C\CCN < CO[C@@H]1[C@@]2(N)CCCN[C@@]12O < COCC1([O-])[NH2+]CCC=C1N < C=C[C@H](N)[C@@](O)(COC)N=C
0.0, 12.9 ± 0.8, 18.1 ± 0.8, 19.1 ± 0.8, 22.7 ± 0.8, 25.8 ± 0.8

CC(C)=S < CC1CS1 < C=C(C)S
0.0, 2.8 ± 0.3, 4.4 ± 0.3